Computed reactions, easiest found (gas phase, no zero-point energy; reactants and products apart; closed-shell steps only; from a machine-learned potential, ±0.02 eV)

{
 "reactant": "C=CCC[Si](C)(C)Cl.N",
 "reactions_ev": [
  {
   "product": "CC(N)CC[Si](C)(C)Cl",
   "reaction_energy": -0.75,
   "barrier": 2.45,
   "type": "addition"
  },
  {
   "product": "C=CCC.C[Si](C)(N)Cl",
   "reaction_energy": -0.67,
   "barrier": 2.55
  },
  {
   "product": "C[Si](C)(Cl)CCCCN",
   "reaction_energy": -0.61,
   "barrier": 2.68,
   "type": "addition"
  }
 ]
}

{
 "reactant": "C[Si](C)(Cl)CC(F)(F)F.N",
 "reactions_ev": [
  {
   "product": "C.C[Si](N)(Cl)CC(F)(F)F",
   "reaction_energy": -0.64,
   "barrier": 2.5
  }
 ]
}

{
 "reactant": "COC[Si](C)(C)Cl.N",
 "reactions_ev": [
  {
   "product": "C.COC[Si](C)(N)Cl",
   "reaction_energy": -0.69,
   "barrier": 2.4
  },
  {
   "product": "COC.C[Si](C)(N)Cl",
   "reaction_energy": -0.78,
   "barrier": 2.43
  }
 ]
}

{
 "reactant": "C[Si](C)(Cl)CS.N",
 "reactions_ev": [
  {
   "product": "CS.C[Si](C)(N)Cl",
   "reaction_energy": -0.61,
   "barrier": 2.49
  },
  {
   "product": "C.C[Si](N)(Cl)CS",
   "reaction_energy": -0.71,
   "barrier": 2.51
  }
 ]
}

{
 "reactant": "C[Si](C)(Cl)CC#N.Nc1ccccc1",
 "reactions_ev": [
  {
   "product": "C[Si](C)(Cl)CC(=N)C1C=CC=CC1=N",
   "reaction_energy": 0.96,
   "barrier": 1.91,
   "type": "addition"
  }
 ]
}

{
 "reactant": "B.C[Si](C)(Cl)CC#N",
 "reactions_ev": [
  {
   "product": "BC(C#N)[Si](C)(C)Cl.[H][H]",
   "reaction_energy": -0.08,
   "barrier": 0.74
  },
  {
   "product": "[BH3-]CC#[N+][Si](C)(C)Cl",
   "reaction_energy": -0.52,
   "barrier": 1.99
  }
 ]
}